Computed reactions, easiest found (electronic energies, gas phase; products apart)

C=C(Cl)C(=C)C1(C)CO1

| product | barrier (kcal/mol) | reaction energy (kcal/mol) |
|---|---|---|
| CC1(C2=C(Cl)CC2)CO1 | 43.2 ± 0.6 | 6.9 ± 0.6 |
| C=C(Cl)C1=C(C)COC1 | 54.2 ± 2.1 | -18.4 ± 0.6 |
| C=C(Cl)C(=C)C(C)C=O | 55.2 ± 2.1 | -18.2 ± 0.6 |
| C=C(Cl)C1=C(C)OCC1 | 55.9 ± 0.7 | -25.2 ± 0.7 |
| C=C(Cl)C(=C)C(=C)CO | 62.5 ± 0.6 | -7.0 ± 0.6 |
| C#CC(=C)C1(C)CO1.Cl | 73.2 ± 0.6 | 30.3 ± 0.6 |